Lowest calculated barriers found (electronic energies, gas phase; products apart; closed-shell steps only)

F[C@@H]1CC[C@@H](Br)S1

| product | barrier (kJ/mol) | reaction energy (kJ/mol) |
|---|---|---|
| Br.FC1CC=CS1 | 186 ± 2 | 81 ± 2 |

---

C/N=C1\C[C@@H](C)SC[C@H]1C

| product | barrier (kJ/mol) | reaction energy (kJ/mol) |
|---|---|---|
| C=CSCC(C)C(=C)NC | 273 ± 3 | 102 ± 3 |
| CNC1=C(C)CSC(C)C1 | 298 ± 3 | 18 ± 3 |
| CCC/C(=N\C)C(C)C=S | 327 ± 9 | 81 ± 3 |
| C=C(S)C/C(=N\C)C(C)C | 411 ± 9 | 81 ± 3 |

---

C=CC#CPC

| product | barrier (kJ/mol) | reaction energy (kJ/mol) |
|---|---|---|
| C=CC1=P(C)=C1 | 210 ± 9 | 7 ± 2 |
| CC=C=C1CP1 | 286 ± 2 | 48 ± 2 |
| C=CC(C)=C=P | 298 ± 9 | -5 ± 2 |
| C#CC=C.C=P | 407 ± 2 | 148 ± 2 |

---

CCCNC(=S)/C(C)=N/C

| product | barrier (kJ/mol) | reaction energy (kJ/mol) |
|---|---|---|
| CCC/N=C(S)\C(C)=N\C | 189 ± 3 | 90 ± 3 |
| CC/C=[NH+]/C([S-])/C(C)=N/C | 353 ± 3 | 137 ± 3 |